Calculated relative energies of isomers, kcal/mol (gas phase, electronic energies; best shapes found)

C/C=C(\C#N)OCC  0.0
C=CC(=C=N)OCC  30.9 ± 0.6
C=CC1(OCC)C=N1  41.7 ± 0.6

---

BrC/C=C/c1ccccc1  0.0
Br/C=C\Cc1ccccc1  4.1 ± 0.7
C=C/C=C1/C=CC=CC1Br  26.3 ± 0.7
Br/C=C\C=C1\C=CC=CC1  28.9 ± 0.7
BrCC1=CC12C=CCC=C2  65.0 ± 0.7

---

C[C@@H]1OCC2=NOC[C@@H]21  0.0
CC1=C(N=O)COC1C  11.5 ± 0.7
C=C1[C@@H](N=O)CO[C@H]1C  18.3 ± 0.6
C=COCC1=CCON1  25.0 ± 0.6
CC1OCC2=C1C[OH+][N-]2  56.3 ± 0.6

---

NC1=CCP1F  0.0
C=C/C(N)=P/F  0.4 ± 0.4
NC1=PCC1F  19.9 ± 0.4

---

CC1CC(=S)NCN1CO  0.0
C=CCC(=S)NCNCO  17.5 ± 0.7
CC1CC([S-])=NC[NH+]1CO  31.7 ± 0.7
CC1C=C([S-])[NH2+]CN1CO  32.9 ± 0.7
CC1C=C([S-])NC[NH+]1CO  45.1 ± 0.7

---

C=C(C)C(F)/C(C)=C/C  0.0
C=CC(=C)C(F)C(C)C  1.0 ± 0.6
C=C(C)C(F)/C(C)=C\C  1.4 ± 0.6
C=C[C@@]1(C)[C@@H](F)C1(C)C  11.9 ± 0.6

---

CBC(=N)C(C)(C)CC  0.0
BCC(=N)C(C)(C)CC  7.9 ± 0.6
BCC(=N)C(C)CCC  8.7 ± 0.6
BC(C)C(C)(C)C(C)=N  10.8 ± 0.6

---

N=C(F)N1C=NC1  0.0
Nc1cncn1F  23.1 ± 0.5
N=C1C=NCN1F  27.9 ± 0.5
N#C/C=N\CNF  35.5 ± 0.5
C=NCN(F)C#N  49.2 ± 0.5
[NH-]c1c[nH]c[n+]1F  53.6 ± 0.5
NC1=C=NCN1F  77.9 ± 0.5

---

FC1(Cl)CCOCO1  0.0
FC1(CCl)COCO1  3.8 ± 0.6
FC1(Cl)COCOC1  8.5 ± 0.6
FCC1(Cl)COCO1  10.4 ± 0.6

---

CNC(/C=C\C=O)=C/S  0.0
CNC1(C=S)C=CCO1  4.8 ± 0.6
CN[C@@]12OC=C[C@@H]1[C@@H]2S  9.3 ± 0.6
CNC1(C[S-])C=CC=[O+]1  34.5 ± 2.1
C/[NH+]=C(C=S)/C=C\C[O-]  47.6 ± 2.1